Calculated reactions, lowest barriers found (gas phase, electronic energies; products apart; closed-shell steps only)

reaction, reaction energy, barrier (kJ/mol)
CC(=O)Oc1cccnc1ON=O >> CC(=O)OC1(N=O)C=CC=NC1=O  62 ± 4  96 ± 9
CC(=O)Oc1cccnc1ON=O >> C=C=O.O=NOc1ncccc1O  143 ± 4  257 ± 4
CC(=O)Oc1cccnc1ON=O >> C=C(O)Oc1cccnc1ON=O  110 ± 4  320 ± 4
CC(=O)Nc1cccnc1N >> C/C(O)=N/C1C=CC=NC1=N  171 ± 3  328 ± 3
CC(=O)Nc1cccnc1N >> CC(O)/N=C1/C=CC=NC1=N  207 ± 3  340 ± 3
CC(=O)Nc1cccnc1N >> C.Nc1ncccc1N=C=O  65 ± 3  355 ± 3
CC(=O)Nc1cccnc1N >> CC(=O)NC1=CCC=NC1=N  91 ± 3  419 ± 3
Fc1ncccc1[SiH3] >> FC1=[N+]=CC=CC1[SiH2-]  199 ± 2  296 ± 2
Fc1ncccc1[SiH3] >> FC1=NCC=CC1=[SiH2]  170 ± 2  326 ± 2
Fc1ncccc1[SiH3] >> FC1=NC=CCC1=[SiH2]  192 ± 2  348 ± 3
Fc1ncccc1[SiH3] >> FC1=C=CC=CN1[SiH3]  204 ± 2  396 ± 3
Fc1ncccc1[SiH3] >> FC12N=CCC=C1[SiH2]2  278 ± 2  443 ± 2
Fc1ncccc1[SiH3] >> FC1=NC=C=CC1[SiH3]  315 ± 2  482 ± 3
C=C(C)c1ncccc1SC >> [CH2-][S+]1C2=CC=CN=C2C1(C)C  190 ± 3  226 ± 3
C=C(C)c1ncccc1SC >> C=C(C)c1ccccn1.C=S  99 ± 3  378 ± 9
O=Cc1cccnc1 >> O=C=C1C=NC=CC1  131 ± 2  378 ± 2
O=Cc1cccnc1 >> [C-]#[O+].c1ccncc1  12 ± 2  381 ± 3
O=Cc1cccnc1 >> [C-]#[N+]/C=C\C=C\C=O  201 ± 2  450 ± 2
O=Cc1cccnc1 >> C1=CCC=NC=1.[C-]#[O+]  333 ± 2  492 ± 3
C#CCc1cccnc1SC >> C[S+]1C=C[CH-]c2cccnc21  18 ± 3  307 ± 3
C#CCc1cccnc1SC >> CSc1ncccc1C1C=C1  81 ± 3  308 ± 3
C#CCc1cccnc1SC >> C#CCc1cccnc1.C=S  137 ± 3  498 ± 3
CC(=O)Nc1ccccn1 >> CC(=O)/N=c1\cccc[nH]1  65 ± 3  187 ± 3
CC(=O)Nc1ccccn1 >> C/C(O)=N\c1ccccn1  54 ± 3  203 ± 3
CC(=O)Nc1ccccn1 >> C=C([O-])/[NH+]=C1\CC=CC=N1  277 ± 3  330 ± 3
CC(=O)Nc1ccccn1 >> C.O=C=Nc1ccccn1  72 ± 3  369 ± 3
CC(=O)Nc1ccccn1 >> CC(=O)/N=C1/CC=CC=N1  154 ± 3  370 ± 3
CS(=O)(=O)c1ncccc1C(F)F >> C=S(=O)(O)c1ncccc1C(F)F  182 ± 4  266 ± 4
Fc1ccc(-c2ncccc2-c2cccs2)cc1 >> FC1=C[C@H]2C3=C[C@@H]1[C@H]1C=CS[C@@]21c1cccnc13  229 ± 5  290 ± 5
C=C(C)c1ncccc1[N+](=O)[O-] >> CC1=c2ncccc2=[N+]([O-])OC1  57 ± 4  149 ± 4
C=C(C)c1ncccc1[N+](=O)[O-] >> C=C(C)c1ncccc1ON=O  -11 ± 4  249 ± 4
C=C(C)c1ncccc1[N+](=O)[O-] >> CC1=C[N+]([O-])(O)c2cccnc21  57 ± 4  307 ± 9
C=C(C)c1ncccc1[N+](=O)[O-] >> C=C=C1N=CC=C/C1=[N+](\[O-])OC  226 ± 4  412 ± 4
CSc1cccnc1 >> C1=CC2(C=NC1)CS2  109 ± 2  352 ± 2
CSc1cccnc1 >> C1=CN=CC2(C1)CS2  118 ± 2  504 ± 2
COC(=O)c1cccnc1C1CO1 >> COC(=O)c1cccnc1C(C)=O  -119 ± 4  265 ± 9